O=C=CCF with 15 partners: lowest calculated barriers found (gas phase, no zero-point energy; reactants and products apart; ±0.03 eV)

| partner | products | barrier (eV) | reaction energy (eV) |
|---|---|---|---|
| pyridine | [O-]/C(=C/CF)[n+]1ccccc1 | 0.02 | -0.05 |
| hydrogen bromide | O=C(Br)CCF | 0.58 | -1.24 |
| cyclopentadiene | O=C1[C@@H](CF)[C@H]2C=CC[C@@H]12 | 0.60 | -1.08 |
| pyrrole | FC/C=C1\O[C@@H]2C=C[C@H]1N2 | 0.84 | 0.41 |
| isoprene | C=C(C)[C@@H]1CC(=O)[C@@H]1CF | 0.88 | -1.00 |
| water | C=CC(=O)O.F | 0.89 | -1.09 |
| formonitrile oxide | O=C=C(/C=N\O)CF | 0.91 | -1.68 |
| phosphaethene | CPC(=O)/C=C\F | 1.03 | -1.36 |
| ethanol | CCO/C(O)=C/CF | 1.22 | -0.75 |
| hydrogen fluoride | O=C(F)CCF | 1.30 | -1.34 |
| methylamine | CN.OC#CCF | 1.40 | 1.41 |
| methyl vinyl ether | COCCC(=O)/C=C\F | 1.47 | -1.07 |
| 1-methoxybutadiene | CO[C@@H]1C=CC[C@@H](CF)C1=O | 1.52 | -1.80 |
| N,N-dimethylvinylamine | C[N+]1(C)[CH-]CC(CF)C1=O | 1.65 | 0.64 |
| imidazole | O=C1[C@@H]2N=C[C@@H](N2)[C@@H]1CF | 1.67 | -0.28 |